Lowest calculated barriers found (electronic energies, gas phase; products apart; closed-shell steps only; from a machine-learned potential)

Reactions of CO[C@]1(O)COC[C@H]1O

| product | barrier (kJ/mol) | reaction energy (kJ/mol) |
|---|---|---|
| CO.O=C1COCC1O | 184 ± 2 | 56 ± 2 |
| COCC(O)C(=O)OC | 346 ± 2 | -34 ± 2 |

---

Reactions of COC[C@H]1[SiH2]C[C@@H]1[C@H](C)Cl

| product | barrier (kJ/mol) | reaction energy (kJ/mol) |
|---|---|---|
| COC[C@H]1[SiH2]C[C@H](Cl)[C@H]1C | 237 ± 3 | -60 ± 3 |
| COCC[SiH2]C/C=C(/C)Cl | 286 ± 10 | -12 ± 3 |
| C[C@H](Cl)[C@@H]1CCOC[SiH2]C1 | 324 ± 3 | -56 ± 3 |
| COCC[C@@H]1C[SiH2]C[C@@H]1Cl | 354 ± 3 | -63 ± 3 |